Calculated barriers (gas phase, electronic energies; relative to separate molecules; closed-shell steps only; ±1 kcal/mol)

reaction, barrier (kcal/mol)
C=C/N=C/NC.C=C=C([SiH3])C1=NOO1>>C=C=C([SiH2]C/C=N/CNC)C1=NOO1,51.9